Addition: 10 computed examples (gas phase, electronic energies; relative to separate molecules; closed-shell steps only; from a machine-learned potential)

barrier, reaction energy in kcal/mol
C=P.CCc1ccccc1 | C/C=C1\C=CC=CC1PC | 26.9 ± 0.7 | -1.3 ± 0.7
C=CC(=C)C.O=Cc1ccccc1 | C=CC(=C)CC(O)c1ccccc1 | 29.6 ± 0.5 | -9.8 ± 0.5
C#CC(O)NN.O=C(Cl)C1CN1 | NNC(O)=C=C[C@@](O)(Cl)[C@H]1CN1 | 35.3 ± 0.8 | -11.0 ± 0.8
C=CCPC=C.C=COC(=S)Cl | C=COC(Cl)SC/C=C/PC=C | 35.4 ± 0.8 | -10.2 ± 0.8
BO.c1ccc(-c2ccncc2)cc1 | OBC1C=NCC=C1c1ccccc1 | 37.9 ± 1.0 | -0.8 ± 1.0
COC(=O)c1ccccc1.[N-]=[N+]=N | COC(=O)C1=CC=CCC1N=[N+]=[N-] | 43.5 ± 0.9 | 14.7 ± 0.9
C[Si]1(O)CC1.O=C(Cl)OCF | C[Si]1(OC(O)(Cl)OCF)CC1 | 43.5 ± 0.8 | 0.0 ± 0.8
S.c1ccc(-c2ccco2)cc1 | SC1C=C(c2ccco2)C=CC1 | 55.1 ± 0.8 | 13.8 ± 0.8
Cc1ccccc1.c1ccoc1 | Cc1ccc(C2C=CCO2)cc1 | 57.6 ± 0.5 | -4.0 ± 0.5
C=CC(=C)C.c1ccccc1 | C=C(C)C(=C)C1C=CCC=C1 | 69.0 ± 0.5 | 12.4 ± 0.5